Lowest calculated barriers found (gas phase, no zero-point energy; ±2 kJ/mol)

# C=C=C(F)C1=C(C)C1
→ C=C/C(F)=C1/CC1=C: barrier 158 kJ/mol   reaction energy -79 kJ/mol
→ C=C/C(F)=C1C=C\1C: barrier 225 kJ/mol   reaction energy -49 kJ/mol
→ C=C=C(F)C(=C)C=C: barrier 283 kJ/mol   reaction energy -113 kJ/mol